Computed reactions, easiest found (electronic energies, gas phase; products apart; machine-learned potential, ±2 kJ/mol)

reaction, reaction energy, barrier (kJ/mol)
CN(C)N1C=CCC1>>C1=NCCC1.C=NC,-40,169
CN(C)N1C=CCC1>>C1=CN=CC1.CNC,-31,282
CN(C)N1C=CCC1>>C=CC/C=N/N(C)C,15,289